Isomers, calculated energies in kcal/mol (gas phase, electronic energies; best shapes found; machine-learned potential, ±0.6 kcal/mol)

C[SiH2]/C=N/C1=NNC1  0.0
[SiH3]C/C=N\C1=NNC1  3.3
C1NN/C1=N\C1C[SiH2]1  19.0

CC1=C(C#N)N=CCC1  0.0
C=C1CCCN=C1C#N  4.1
C=CC(=C)C(C#N)N=C  32.4
C=C1CC2CN2C1=C=N  50.9

C/C(F)=C1\C=NCC1  0.0
C=C/C(C=N)=C(/C)F  15.4
C=C/C(=C/N)C(=C)F  16.1
CC1(F)CC=C1C=N  21.6
C/C(F)=C1\C=NC1C  25.7

C/C=N/NC(C)(Cl)CC  0.0
CC/N=N/C(C)(Cl)CC  2.0
CC/N=N/C(CC)CCl  6.2

C=N[C@@H](F)[C@@](C)(O)[C@H](C)O  0.0
C[C@@H]1ON(C)[C@@H](F)[C@@]1(C)O  23.1
C=C[C@](C)(O)[C@H](F)N(C)O  38.5

O=C1CCOC(=S)C1  0.0
O=C1C=C(S)OCC1  1.4
OC1=CC(=S)OCC1  1.5
C=CC(=O)CC(=O)S  2.6
C=CC(=O)CC(O)=S  5.8
OC1=CCOC(=S)C1  10.0
O=CCC(=O)CC=S  14.6
C=C(S)OCC=C=O  35.8